Lowest calculated barriers found (electronic energies, gas phase; products apart; closed-shell steps only)

From CN1C=CCC1(C)N
* C/N=C/CCC(C)=N, Ea = 196 ± 2 kJ/mol; ΔE +16 ± 2 kJ/mol
* CN/C=C\CC(C)=N, Ea = 230 ± 2 kJ/mol; ΔE +31 ± 2 kJ/mol
* C/C=C\N(C)C(C)=N, Ea = 411 ± 2 kJ/mol; ΔE +24 ± 2 kJ/mol

---

From C#CCC(C)(OC(=C)Cl)SC
* C#CCC(=C)SC.CC(=O)Cl, Ea = 129 ± 3 kJ/mol; ΔE -20 ± 3 kJ/mol
* C#C/C=C(\C)SC.CC(=O)Cl, Ea = 135 ± 3 kJ/mol; ΔE -44 ± 3 kJ/mol
* C=C(Cl)OC(=C)SC.C=C=C, Ea = 262 ± 3 kJ/mol; ΔE +103 ± 3 kJ/mol
* C#CCC(=C)OC(=C)Cl.CS, Ea = 265 ± 3 kJ/mol; ΔE +102 ± 3 kJ/mol  (loss of methanethiol)

---

From C=C[C@@]1(CC)C[C@@H](C)C1
* C=CC.C=CC(=C)CC, Ea = 306 ± 9 kJ/mol; ΔE +75 ± 2 kJ/mol  (retro-[2+2] cycloaddition)
* C=C/C(=C/C)CC(C)C, Ea = 421 ± 2 kJ/mol; ΔE -33 ± 2 kJ/mol